Calculated reactions, lowest barriers found (gas phase, no zero-point energy; products apart; from a machine-learned potential)

reactant: CC(Br)c1ccc(F)cc1
product: C/C=C1/C=CC(F)=CC1Br
barrier: 2.00 ± 0.09 eV
reaction energy: 1.19 ± 0.03 eV

reactant: CC(Br)c1ccc(F)cc1
product: Br.C=Cc1ccc(F)cc1
barrier: 2.04 ± 0.03 eV
reaction energy: 0.88 ± 0.03 eV

reactant: CC(Br)c1ccc(F)cc1
product: F[C@@H]1C=C[C@]2(C=C1)C[C@H]2Br
barrier: 4.06 ± 0.03 eV
reaction energy: 1.87 ± 0.03 eV

reactant: CC(Br)c1ccc(F)cc1
product: CC(Br)C1=CCC(F)=C=C1
barrier: 4.69 ± 0.03 eV
reaction energy: 3.25 ± 0.03 eV